Computed reactions, easiest found (gas phase, no zero-point energy; products apart; from a machine-learned potential)

# COC(C(C)=C=N)N(C)C
1. CNC.CO/C=C(\C)C#N; barrier 1.54 ± 0.03 eV, reaction energy -0.30 ± 0.03 eV
2. C/C(C#N)=C/N(C)C.CO; barrier 2.00 ± 0.03 eV, reaction energy -0.58 ± 0.03 eV
3. C/C(C=N)=C/N(C)C.C=O; barrier 2.06 ± 0.03 eV, reaction energy 0.14 ± 0.03 eV
4. C/C(C=N)=C\N(C)C.C=O; barrier 2.28 ± 0.03 eV, reaction energy 0.11 ± 0.03 eV

* * *

# NC1(F)OCCC12CC2
1. F.N=C1OCCC12CC2; barrier 1.36 ± 0.03 eV, reaction energy 0.37 ± 0.03 eV
2. N=C(F)C1(CCO)CC1; barrier 2.43 ± 0.03 eV, reaction energy 0.34 ± 0.03 eV
3. NC1=C(CCF)CCO1; barrier 2.87 ± 0.03 eV, reaction energy 0.03 ± 0.03 eV
4. NC(=O)C1(CCF)CC1; barrier 3.01 ± 0.03 eV, reaction energy -0.39 ± 0.03 eV
5. NC(F)=C1CCOCC1; barrier 3.97 ± 0.03 eV, reaction energy 0.11 ± 0.03 eV

* * *

# CC(C)(C)[S+]1CC1Br
1. CC(C)(C)/[S+]=C\CBr; barrier 1.74 ± 0.03 eV, reaction energy -0.11 ± 0.02 eV
2. CSC(Br)C[C+](C)C; barrier 3.57 ± 0.02 eV, reaction energy 0.59 ± 0.02 eV

* * *

# CO[C@@]12CCN[C@]1(C)OC2
1. C=O.COC1=C(C)NCC1; barrier 1.56 ± 0.03 eV, reaction energy 0.94 ± 0.03 eV
2. C=C1NCCC1(CO)OC; barrier 1.77 ± 0.03 eV, reaction energy -0.13 ± 0.03 eV
3. C=C(CCNC(C)=O)OC; barrier 2.61 ± 0.03 eV, reaction energy -0.87 ± 0.03 eV
4. CC12NCC=C1CO2.CO; barrier 3.52 ± 0.03 eV, reaction energy 1.76 ± 0.03 eV
5. CC12NCCC1=CO2.CO; barrier 3.78 ± 0.03 eV, reaction energy 1.78 ± 0.03 eV

* * *

# NC1=C(CC=O)ON1
1. N=C(N)C(=O)CC=O; barrier 0.74 ± 0.09 eV, reaction energy -3.08 ± 0.02 eV
2. [NH-]C1=C(CC=O)O[NH2+]1; barrier 3.38 ± 0.02 eV, reaction energy 1.81 ± 0.03 eV

* * *

# CC(S)SC#CF
1. C[C@@H]1S[C][C@H](F)S1; barrier 1.02 ± 0.02 eV, reaction energy -0.43 ± 0.02 eV
2. CC1S[S+]1/[C-]=C/F; barrier 1.09 ± 0.02 eV, reaction energy 0.29 ± 0.02 eV
3. C=CS.FC=C=S; barrier 1.80 ± 0.02 eV, reaction energy 0.20 ± 0.02 eV

* * *

# OCOC1=C=CC=CCO1
1. C=O.O=C1C=CC=CCO1; barrier 0.57 ± 0.02 eV, reaction energy -1.60 ± 0.02 eV
2. OCOC1=C2C=CC2CO1; barrier 1.49 ± 0.02 eV, reaction energy -0.02 ± 0.02 eV
3. OCOC1=C2CC2C=CO1; barrier 2.31 ± 0.02 eV, reaction energy -0.14 ± 0.02 eV
4. C=O.OC1=C=CC=CCO1; barrier 2.31 ± 0.02 eV, reaction energy 0.51 ± 0.02 eV

* * *

# CCOC1(CC)C=CO1
1. CCO/C(=C/C=O)CC; barrier 0.56 ± 0.02 eV, reaction energy -1.10 ± 0.02 eV
2. CC=O.CCC1=CCO1; barrier 2.39 ± 0.02 eV, reaction energy 0.49 ± 0.02 eV
3. C#C.CCOC(=O)CC; barrier 2.41 ± 0.02 eV, reaction energy -0.05 ± 0.02 eV